Lowest calculated barriers found (electronic energies, gas phase; products apart; closed-shell steps only; from a machine-learned potential)

product, reaction energy, barrier (kJ/mol)

**OCC#Cc1ccc(C(F)(F)F)cc1**
FC(F)(F)c1ccc(/C=C2\CO2)cc1	20 ± 4	340 ± 4

**CC#CCC#C[SiH3]**
CC#CCC1=C[SiH2]1	28 ± 2	226 ± 2

**NC(=O)CC#CCl**
N=C(O)CC#CCl	49 ± 2	197 ± 2  ([1,3] hydrogen shift)
C=C=CCl.N=C=O	52 ± 2	246 ± 2  (loss of isocyanic acid)
N/C(O)=C\C#CCl	69 ± 2	254 ± 2  ([1,3] hydrogen shift)
NC1C=C=C(Cl)O1	198 ± 2	325 ± 2
CC#CCl.N=C=O	62 ± 2	361 ± 2  (loss of isocyanic acid)